Loss of ethylene, calculated (electronic energies, gas phase; products apart; closed-shell steps only; from a machine-learned potential)

(barrier, reaction energy; kJ/mol)
CCN1C(F)=C[C@@H](N)[C@@]1(C)O | C=C.C[C@]1(O)NC(F)=C[C@H]1N | 328 ± 3 | 92 ± 3
C#CCC(F)([SiH3])COCC | C#CCC(F)([SiH3])CO.C=C | 307 ± 3 | 80 ± 3
CCC1(C)N=CCON1 | C=C.CC1=NCCON1 | 246 ± 3 | 93 ± 3
CCC(=S)C([SiH3])CC | C=C.CCC([SiH3])C=S | 305 ± 9 | 133 ± 2
CCC(C)(/C=N/C)CS | C=C.CN/C=C(/C)CS | 246 ± 3 | 127 ± 3
CCOC1(Cl)CCC=C1C | C=C.CC1=CCCC1(O)Cl | 280 ± 3 | 80 ± 3
C=CC(N)C(C)=C=N | C/C(C#N)=C\N.C=C | 266 ± 2 | -39 ± 2
CCOC(=O)C[SiH](C)C | C=C.C[SiH](C)CC(=O)O | 224 ± 3 | 75 ± 3
C=C(C)OC(=O)C(=O)OCC | C=C.C=C(C)OC(=O)C(=O)O | 220 ± 2 | 81 ± 2
CC#C/C(CC)=N\CC | C=C.CC=C=C=NCC | 262 ± 3 | 165 ± 3
CCOC(CC)(CC)N=N | C=C.CCC(O)(CC)N=N | 298 ± 3 | 56 ± 3
C=C([C@H](C)S)[C@@H](Cl)CC | C/C(=C/Cl)C(C)S.C=C | 261 ± 3 | 121 ± 3